Isomers, calculated energies in kcal/mol (gas phase, no zero-point energy; best shapes found; machine-learned potential, ±0.6 kcal/mol)

| isomer | energy |
|---|---|
| CCN(C)C(=S)OC | 0.0 |
| CCN(C)CC(=O)S | 2.8 |
| CC/N=C(\CS)OC | 9.5 |
| CCNCC(=S)OC | 11.2 |
| CCN1CC1(S)OC | 35.5 |